Calculated reaction energies (electronic energies, gas phase; reactants and products apart)

reactant: O=C(F)C1=CCNS1
product: [O-]/C(F)=C1\C=CN[SH+]1
reaction energy: +36.3 ± 0.6 kcal/mol

reactant: O=C(F)C1=CCNS1
product: [O-]/C(F)=C1/CCN=[S+]1
reaction energy: +14.7 ± 0.6 kcal/mol

reactant: O=C(F)C1=CCNS1
product: N=CCC(=S)C(=O)F
reaction energy: +4.3 ± 0.6 kcal/mol

reactant: O=C(F)C1=CCNS1
product: [O-]/C(F)=C1\C=C[NH2+]S1
reaction energy: +38.0 ± 0.6 kcal/mol

reactant: O=C(F)C1=CCNS1
product: F.O=C=C1C=CNS1
reaction energy: +33.5 ± 0.6 kcal/mol

reactant: C/C=C\C(OC)C(=O)C=S
product: CO[C@@H]1C(=O)[C@H]2S[C@@H]1[C@H]2C
reaction energy: -15.6 ± 0.7 kcal/mol

reactant: C/C=C\C(OC)C(=O)C=S
product: C=[O+]C(/C=C\C)/C(O)=C/[S-]
reaction energy: +46.2 ± 2.1 kcal/mol

reactant: C=C1OC[C@@H]2N[C@H]12
product: C=C1[CH-][NH+]=CCO1
reaction energy: +15.0 ± 0.5 kcal/mol

reactant: C=C1OC[C@@H]2N[C@H]12
product: C=C1OC=CC1N
reaction energy: -10.6 ± 0.5 kcal/mol

reactant: C=C1OC[C@@H]2N[C@H]12
product: C[C@@]12OC[C@H]3[C@H]1N32
reaction energy: +11.1 ± 0.5 kcal/mol

reactant: C=C1OC[C@@H]2N[C@H]12
product: C#C[C@H]1N[C@H]1CO
reaction energy: +27.9 ± 0.5 kcal/mol

reactant: C#CSCC=O.C=CSC(F)F
product: O=CC[S+]1[C-]=CCC1SC(F)F
reaction energy: +4.7 ± 0.8 kcal/mol

reactant: C=C[C@@]1(Br)[SiH2][C@@H]1C
product: CC1[SiH2]CC=C1Br
reaction energy: -36.8 ± 0.5 kcal/mol

reactant: C=C[C@@]1(Br)[SiH2][C@@H]1C
product: C=C/C(=C/C)[SiH2]Br
reaction energy: -49.2 ± 0.5 kcal/mol

reactant: C=C[C@@]1(Br)[SiH2][C@@H]1C
product: C/C=C(/Br)C(C)=[SiH2]
reaction energy: +4.0 ± 0.5 kcal/mol

reactant: C=C[C@@]1(Br)[SiH2][C@@H]1C
product: Br.C=C=C1[SiH2]C1C
reaction energy: +31.6 ± 0.6 kcal/mol

reactant: C/C=C(/C#CC=S)OCO
product: CC=C=C=CC=S.O=CO
reaction energy: -3.3 ± 0.7 kcal/mol

reactant: C/C=C(/C#CC=S)OCO
product: C/C=C(\O)C#CC=S.C=O
reaction energy: +15.9 ± 0.7 kcal/mol

reactant: C/C=C(/C#CC=S)OCO
product: C[C@@H]1OCO[C@@H]1C#CC=S
reaction energy: -1.4 ± 0.7 kcal/mol

reactant: C/C=N/COC(O)S
product: C/C=N/CO.OC=S
reaction energy: +7.2 ± 0.6 kcal/mol

reactant: C/C=N/COC(O)S
product: C/C=N/COC=S.O
reaction energy: +4.7 ± 0.6 kcal/mol

reactant: C/C=N/COC(O)S
product: C/C=N/CO.O=CS
reaction energy: +6.2 ± 0.6 kcal/mol

reactant: C#C[C@@]1(CC)N=NC[C@H]1OC
product: C#C[C@@]1(CC)C[C@H]1OC.N#N
reaction energy: -29.9 ± 0.8 kcal/mol

reactant: C#C[C@@]1(CC)N=NC[C@H]1OC
product: C#C.CCC1=NN=CC1OC
reaction energy: +20.2 ± 0.8 kcal/mol

reactant: C#C[C@@]1(CC)N=NC[C@H]1OC
product: C=C1N2N=C[C@@H](OC)[C@@]12CC
reaction energy: +4.2 ± 0.8 kcal/mol

reactant: C#C[C@@]1(CC)N=NC[C@H]1OC
product: C=C.C=C=C1N=NCC1OC
reaction energy: +22.8 ± 0.8 kcal/mol